Lowest calculated barriers found (gas phase, no zero-point energy; reactants and products apart; closed-shell steps only; from a machine-learned potential)

reaction, barrier, reaction energy (kcal/mol)
CCOC(N)(N)C1=CC1>>CC=O.NC(N)=C1CC1,35.3 ± 0.7,-10.9 ± 0.6
CCOC(N)(N)C1=CC1>>CCO.N=C(N)C1=CC1,39.4 ± 0.6,5.5 ± 0.6
CCOC(N)(N)C1=CC1>>CCOC(=N)C1=CC1.N,54.0 ± 0.6,3.3 ± 0.6
CCOC(N)(N)C1=CC1>>C1=CC1.CCOC(=N)N,60.8 ± 0.7,6.4 ± 0.6
CCOC(N)(N)C1=CC1>>CCOC(N)=C1C=C1.N,82.2 ± 0.7,29.6 ± 0.7
B/C=C(\N)C(C)(F)OC>>BCC(=N)C(C)(F)OC,52.8 ± 0.6,10.8 ± 0.6
NC(Br)(C=O)C=O>>Br.N=C(C=O)C=O,28.2 ± 0.5,20.8 ± 0.5
NC(Br)(C=O)C=O>>N/C(Br)=C/O.[C-]#[O+],47.6 ± 0.5,11.3 ± 0.5
NC(Br)(C=O)C=O>>N/C(Br)=C\OC=O,57.1 ± 0.5,2.2 ± 0.5
NC(Br)(C=O)C=O>>O[C@@H]1O[C@@H]2N[C@]12Br,60.0 ± 0.5,42.7 ± 0.5
C=C1BC=NOC1=S>>O=NC1BC(=C=S)C1,68.3 ± 2.1,30.8 ± 0.6
CCC1(N)C(C)=CC1(O)O>>CC/C(N)=C(/C)C=C(O)O,31.7 ± 0.7,-8.4 ± 0.7
CCC1(N)C(C)=CC1(O)O>>CC/C(N)=C(\C)C=C(O)O,36.9 ± 0.7,-13.5 ± 0.7
CCC1(N)C(C)=CC1(O)O>>CCC1(N)C(=O)C=C1C.O,42.0 ± 0.7,3.5 ± 0.7
CCC1(N)C(C)=CC1(O)O>>C=C(C)C(N)(CC)C(=O)O,54.5 ± 0.7,-24.8 ± 0.7
CCC1(N)C(C)=CC1(O)O>>CCC(=N)/C(C)=C\[C]O.O,71.4 ± 0.7,58.2 ± 0.7
CO/C(Br)=C/F.C[C@H]1N[C@@H](N)N1>>CO[C@@](Br)(CF)N[C@H]1N[C@@H](C)N1,61.7 ± 0.9,-31.4 ± 0.8
OC[N+]#C/C=C\Cc1ccccc1>>OCN=C=C/C=C\C1C=C[CH+]C=C1,59.8 ± 1.0,44.8 ± 0.9
C=C(C)C1=C(OC)CCC1>>CC/C(C)=C1/CCCC1=O,53.8 ± 0.4,-23.5 ± 0.4
C=C(C)C1=C(OC)CCC1>>C=C(C)C1(C)CCCC1=O,54.6 ± 2.0,-20.4 ± 0.4
C=C(C)C1=C(OC)CCC1>>C=C(C)C1CCC/C1=[O+]/[CH2-],65.8 ± 0.4,50.1 ± 0.4
C=N[C@@]1([C@@](C)(S)Cl)CO1>>C=NC1(C(C)=S)CO1.Cl,28.2 ± 0.7,15.1 ± 0.6
C=N[C@@]1([C@@](C)(S)Cl)CO1>>C/N=C1/CO1.CC(=S)Cl,56.7 ± 0.7,23.4 ± 0.6
C=N[C@@]1([C@@](C)(S)Cl)CO1>>C/N=C1\CO1.CC(=S)Cl,57.4 ± 0.7,24.3 ± 0.7
C=N[C@@]1([C@@](C)(S)Cl)CO1>>C=N[C@@]1(S)CO[C@]1(C)Cl,68.2 ± 0.6,-1.4 ± 0.6
C=N[C@@]1([C@@](C)(S)Cl)CO1>>C/N=C1\CO1.C=C(S)Cl,74.2 ± 0.7,32.9 ± 0.6
C=N[C@@]1([C@@](C)(S)Cl)CO1>>CN1S[C@@](C)(Cl)[C@@]12CO2,83.4 ± 0.6,12.5 ± 0.6
CNC(O)C(=S)OCCO>>CN.O=CC(=S)OCCO,42.4 ± 0.7,21.4 ± 0.7
CNC(O)C(=S)OCCO>>C=CO.CNC(O)C(=O)S,49.7 ± 0.7,10.3 ± 0.7
CNC(O)C(=S)OCCO>>C[NH+](CCO)C(O)C([O-])=S,67.2 ± 0.7,-5.5 ± 0.7
CNC(O)C(=S)OCCO>>C/N=C/C(=S)OCCO.O,67.3 ± 0.7,14.8 ± 0.7
CNC(O)C(=S)OCCO>>C/[NH+]=C/C(=O)[S-].OCCO,74.7 ± 0.7,23.6 ± 0.7
CNC(O)C(=S)OCCO>>C=COC(=S)C(O)NC.O,79.0 ± 0.7,15.0 ± 0.7
CNC(O)C(=S)OCCO>>C=O.CNC(O)C(=S)OC,103.8 ± 0.7,21.8 ± 0.7
C[Si]1(C)CC1.N#CSCC=O>>C[Si]1(C)CCC(SCC=O)=N1,33.9 ± 0.9,-66.0 ± 0.8
C[Si]1(C)CC1.N#CSCC=O>>CC(CSC#N)O[Si]1(C)CC1,55.2 ± 0.8,-39.1 ± 0.8
C[C@@H]1C[C@@](F)(CO)O1>>C=CC.O=C(F)CO,53.0 ± 0.6,3.0 ± 0.6
C[C@@H]1C[C@@](F)(CO)O1>>C=C(F)CO.CC=O,62.5 ± 0.6,19.2 ± 0.6
C[C@@H]1C[C@@](F)(CO)O1>>CC(O)C/C(F)=C\O,77.6 ± 0.6,0.9 ± 0.6
C[C@@H]1C[C@@](F)(CO)O1>>C[C@@H]1C[C@](O)(F)CO1,83.3 ± 0.6,-14.7 ± 0.6